Easiest reactions found, calculated (electronic energies, gas phase; products apart; closed-shell steps only; ±0.6 kcal/mol)

product, barrier, reaction energy (kcal/mol)

Start: C[C@@H](CN)O[C@@H](C)CN(C)C
CC[C@@H](N)O[C@@H](C)CN(C)C	115.4	-5.2


Start: C[C@@H]1CC=C[C@H](N)N1
C=C/C=C/N.CC=N	51.4	+30.2  (retro-[4+2] cycloaddition)
CC(N)C/C=C\C=N	56.9	+12.8
CC1CC=CC=N1.N	57.5	+10.3  (loss of ammonia)
CC1C=CC=CN1.N	58.0	+11.0  (loss of ammonia)
C=CC/C=C\C(N)N	75.1	+21.1
C[C@@H]1CC[C@@H]2N[C@@H]2N1	82.2	+12.5